Computed reactions, easiest found (gas phase, no zero-point energy; relative to separate molecules; from a machine-learned potential, ±1.8 kJ/mol)

reaction, reaction energy, barrier (kJ/mol)
O=C=CCO.O=CO -> O=CO/C(O)=C/CO | -36 | 44
O=C=CCO.O=CO -> O=COC(=O)CCO | -111 | 60
O=C=CCO.O=CO -> O=CO/C(O)=C\CO | -31 | 177
O=C=CCO.O=CO -> OCC#COC(O)O | 132 | 196
O=C=CC=O.P -> O=C/C=C\OP | -61 | 129
O=C=CC=O.P -> O=C/C=C(/O)P | -62 | 146
O=C=CC=O.P -> O=C/C=C(\O)P | -90 | 157
O=C=CC=O.P -> O=CC(P)C=O | -69 | 194
O=C=CC=O.P -> O=C=CC(O)P | -20 | 197
O=C=CC=O.P -> O=CCC(=O)P | -77 | 214
O=C=CC=O.P -> O=C=CCOP | -54 | 285